Easiest reactions found, calculated (electronic energies, gas phase; products apart; closed-shell steps only)

CCCC(O)=C=CO
  CCCC(=O)/C=C/O   barrier 147 ± 1 kJ/mol, energy change -117 ± 1 kJ/mol
  CCC/C(O)=C/C=O   barrier 182 ± 1 kJ/mol, energy change -151 ± 1 kJ/mol
  C#CC(=O)CCC.O   barrier 184 ± 1 kJ/mol, energy change 26 ± 1 kJ/mol
  CCC/C(O)=C\C=O   barrier 185 ± 1 kJ/mol, energy change -112 ± 1 kJ/mol
  CCCC#CC=O.O   barrier 192 ± 1 kJ/mol, energy change 33 ± 1 kJ/mol
  C#C/C(O)=C/CC.O   barrier 293 ± 1 kJ/mol, energy change 58 ± 1 kJ/mol
  CCC=C=C=CO.O   barrier 351 ± 2 kJ/mol, energy change 93 ± 2 kJ/mol
  CCC.O=C=C=CO   barrier 376 ± 1 kJ/mol, energy change 31 ± 1 kJ/mol

C=CC(F)(CN)OC
  C=C/C(=C/N)OC.F   barrier 225 ± 2 kJ/mol, energy change 53 ± 2 kJ/mol
  C/C=C(/F)CN.C=O   barrier 229 ± 2 kJ/mol, energy change 76 ± 2 kJ/mol
  C=C/C(=C\N)OC.F   barrier 231 ± 2 kJ/mol, energy change 68 ± 2 kJ/mol
  C/C=C(\F)CN.C=O   barrier 231 ± 2 kJ/mol, energy change 69 ± 2 kJ/mol
  C=C=C(CN)OC.F   barrier 250 ± 2 kJ/mol, energy change 155 ± 2 kJ/mol
  C/C=C(\F)OC.C=N   barrier 258 ± 2 kJ/mol, energy change 108 ± 2 kJ/mol
  C=C/C(F)=C\N.CO   barrier 329 ± 2 kJ/mol, energy change 90 ± 2 kJ/mol
  COC1(F)CCNC1   barrier 421 ± 2 kJ/mol, energy change -42 ± 2 kJ/mol

C=C[C@H](S)[C@]1(C)CCN1
  C[C@H]1S[C@@H]1[C@]1(C)CCN1   barrier 234 ± 3 kJ/mol, energy change -26 ± 3 kJ/mol
  C=C.C=CC(S)C(C)=N   barrier 253 ± 9 kJ/mol, energy change 51 ± 3 kJ/mol
  C=CC(S)C(=C)C.C=N   barrier 266 ± 9 kJ/mol, energy change 72 ± 3 kJ/mol
  C[C@H]1[C@H](S)[C@]2(C)CCN12   barrier 299 ± 3 kJ/mol, energy change 17 ± 3 kJ/mol
  C=CC=S.CC1CCN1   barrier 324 ± 3 kJ/mol, energy change 92 ± 3 kJ/mol
  C[C@@]12CCN1CC[C@@H]2S   barrier 400 ± 3 kJ/mol, energy change -58 ± 3 kJ/mol
  C[C@]12C[C@H](CC[C@@H]1S)N2   barrier 437 ± 3 kJ/mol, energy change -77 ± 3 kJ/mol

CCP1CN1C#CCO
  C/C=P/CN=C=CCO   barrier 128 ± 3 kJ/mol, energy change -45 ± 3 kJ/mol
  C/C=P\CN=C=CCO   barrier 134 ± 3 kJ/mol, energy change -40 ± 3 kJ/mol
  CCPCN=C=C=CO   barrier 217 ± 3 kJ/mol, energy change -26 ± 3 kJ/mol
  C/C=P\CNC#CCO   barrier 242 ± 3 kJ/mol, energy change 22 ± 3 kJ/mol
  C=C=C(O)N1CP1CC   barrier 264 ± 3 kJ/mol, energy change -35 ± 3 kJ/mol
  C#CN1CP1CC.C=O   barrier 312 ± 3 kJ/mol, energy change 83 ± 3 kJ/mol
  CCP1CN1/C=C1\CO1   barrier 343 ± 3 kJ/mol, energy change 19 ± 3 kJ/mol